Calculated start, saddle point and product (electronic energies, gas phase; machine-learned potential, ±3 kJ/mol)

CC/C(=C/O)N(C)OC → CC/C(C=O)=N\C.CO (loss of methanol)

Reactant (Å):
C -1.106 -1.715 2.001
C -1.100 -0.420 1.205
C 0.065 -0.242 0.273
C 0.979 -1.192 0.036
O 2.047 -1.109 -0.797
N 0.060 1.058 -0.355
C 0.816 2.038 0.415
O 0.727 1.010 -1.635
C -0.236 0.655 -2.613
H -1.175 -2.584 1.347
H -0.203 -1.814 2.602
H -1.962 -1.737 2.673
H -2.019 -0.337 0.619
H -1.121 0.425 1.899
H 0.900 -2.160 0.509
H 1.939 -0.287 -1.297
H 1.870 1.761 0.502
H 0.728 3.008 -0.064
H 0.380 2.088 1.410
H -0.658 -0.329 -2.400
H 0.296 0.627 -3.561
H -1.030 1.399 -2.645

Transition state (Å), 93 kJ/mol above it:
C -0.427 -1.683 2.551
C -0.534 -0.394 1.748
C -0.196 -0.552 0.285
C 0.533 -1.636 -0.200
O 1.157 -1.539 -1.325
N -0.443 0.385 -0.649
C -0.931 1.659 -0.161
O 1.305 0.895 -1.390
C 0.972 1.339 -2.682
H -1.031 -2.476 2.106
H 0.602 -2.035 2.613
H -0.785 -1.522 3.565
H -1.552 -0.005 1.835
H 0.118 0.363 2.191
H 0.687 -2.544 0.371
H 1.274 -0.451 -1.485
H -0.355 2.052 0.677
H -0.922 2.374 -0.976
H -1.967 1.522 0.157
H 0.412 0.580 -3.235
H 1.899 1.552 -3.219
H 0.379 2.257 -2.650

Product (Å), at -100 kJ/mol:
C -0.551 -1.640 2.723
C -0.856 -0.415 1.869
C -0.399 -0.484 0.431
C 0.167 -1.768 -0.114
O 0.964 -1.805 -1.021
N -0.460 0.471 -0.409
C -1.002 1.741 0.038
O 2.305 0.645 -2.119
C 1.543 1.252 -3.138
H -1.112 -2.514 2.399
H 0.508 -1.890 2.701
H -0.821 -1.445 3.759
H -1.930 -0.208 1.880
H -0.386 0.465 2.314
H -0.180 -2.701 0.352
H 1.772 -0.069 -1.748
H -0.369 2.180 0.813
H -1.041 2.426 -0.803
H -2.007 1.629 0.450
H 1.335 0.561 -3.960
H 2.126 2.083 -3.529
H 0.591 1.634 -2.762

Bond lengths, start to saddle to product (Å; atoms in order): O5-H16 0.97, 1.11, 2.05; N6-O8 1.44, 1.97, 3.25; O8-H16 1.81, 1.35, 0.96